Calculated reactions, lowest barriers found (electronic energies, gas phase; products apart; closed-shell steps only)

reaction, barrier, reaction energy (eV)
O=C1SCC(=S)C1(F)F -> O=C1SC=C(S)C1(F)F | 2.34 ± 0.03 | -0.09 ± 0.03
O=C1SCC(=S)C1(F)F -> O=CC(F)(F)C(=S)C=S | 3.40 ± 0.03 | +1.15 ± 0.03
O=C1SCC(=S)C1(F)F -> FC(F)=C1OC(=S)CS1 | 3.64 ± 0.03 | +0.90 ± 0.03
O=C(F)C1(Br)OCCS1 -> [O-]/C(F)=C1/OCC[S+]1Br | 1.36 ± 0.03 | +0.87 ± 0.03
O=C(F)C1(Br)OCCS1 -> O=C(Br)C1(F)OCCS1 | 1.80 ± 0.03 | +0.10 ± 0.03
O=C(F)C1(Br)OCCS1 -> O=C(F)C(=O)SCCBr | 2.59 ± 0.03 | -0.32 ± 0.03
O=C(F)C1(Br)OCCS1 -> O=CCS/C(Br)=C(\O)F | 3.21 ± 0.03 | +0.71 ± 0.03
O=C(F)C1(Br)OCCS1 -> C=CSC(O)(Br)C(=O)F | 3.23 ± 0.03 | +0.53 ± 0.03
CCC([SiH2]O)C(C)=S -> C/C(S)=C/[SiH2]O.C=C | 2.21 ± 0.02 | +1.35 ± 0.03
CCC([SiH2]O)C(C)=S -> CC/C([SiH2]O)=C(\C)S | 2.37 ± 0.02 | +0.26 ± 0.02
CCC([SiH2]O)C(C)=S -> C=C(S)C(CC)[SiH2]O | 2.76 ± 0.02 | +0.34 ± 0.02
CCC([SiH2]O)C(C)=S -> CC/C([SiH2][OH2+])=C(/C)[S-] | 3.00 ± 0.03 | +2.63 ± 0.03
CCC([SiH2]O)C(C)=S -> CCC/C(C)=[S+]\[SiH2][O-] | 3.49 ± 0.02 | +1.12 ± 0.02
CCC([SiH2]O)C(C)=S -> CC[C@H]1[SiH2]OS[C@H]1C | 3.63 ± 0.02 | +0.59 ± 0.02
CC1=C(C=O)CSCC1 -> C=C/C(C)=C(/C=O)CS | 2.76 ± 0.03 | +0.80 ± 0.03
CC1=C(C=O)CSCC1 -> CC1CC=[S+]C/C1=C\[O-] | 2.90 ± 0.03 | +2.11 ± 0.09
CC1=C(C=O)CSCC1 -> C=C(C=O)C(C)CC=S | 2.96 ± 0.03 | +0.86 ± 0.03
CC1=C(C=O)CSCC1 -> C=C1CCSCC1C=O | 3.40 ± 0.03 | +0.22 ± 0.03
CC1=C(C=O)CSCC1 -> CC/C(C)=C(/C=O)C=S | 3.43 ± 0.09 | +0.76 ± 0.03
CC(=O)CC1N=CCO1 -> CC(=O)C/C=N\CC=O | 2.63 ± 0.03 | +0.42 ± 0.03
CC(=O)CC1N=CCO1 -> CC(=O)C/C=N/CC=O | 2.63 ± 0.03 | +0.29 ± 0.03
CC(=O)CC1N=CCO1 -> C=C(O)CC1N=CCO1 | 3.01 ± 0.03 | +0.50 ± 0.03
CC(=O)CC1N=CCO1 -> CC(=O)CC1=[NH+][CH-]CO1 | 3.26 ± 0.03 | +1.70 ± 0.03
CC(=O)CC1N=CCO1 -> C=CNC(=O)CC(C)=O | 3.28 ± 0.03 | -0.68 ± 0.03
CC(=O)CC1N=CCO1 -> CC(=O)[C@H]1[C@H]2OCCN12 | 3.68 ± 0.09 | +1.06 ± 0.03
CC(=O)CC1N=CCO1 -> C=C=O.CC1N=CCO1 | 3.99 ± 0.03 | +1.17 ± 0.03
C[C@H]1C([C@H](C)F)[C@@H]1C -> C=CC1[C@H](C)[C@H]1C.F | 2.50 ± 0.02 | +0.69 ± 0.02
C[C@H]1C([C@H](C)F)[C@@H]1C -> CC=C1[C@H](C)[C@H]1C.F | 2.94 ± 0.03 | +1.05 ± 0.02
C[C@H]1C([C@H](C)F)[C@@H]1C -> C/C=C(\C)CC(C)F | 3.06 ± 0.09 | -0.31 ± 0.02
C[C@H]1C([C@H](C)F)[C@@H]1C -> CC/C(C)=C/C(C)F | 3.16 ± 0.09 | -0.25 ± 0.02
C[C@H]1C([C@H](C)F)[C@@H]1C -> C/C=C(/CC)C(C)F | 3.44 ± 0.09 | -0.21 ± 0.02
C[C@H]1C([C@H](C)F)[C@@H]1C -> CCC(C)/C=C(/C)F | 3.47 ± 0.09 | -0.31 ± 0.02
C[C@H]1C([C@H](C)F)[C@@H]1C -> CC[C@@H](C)[C@H]1C[C@@H]1F | 3.72 ± 0.09 | +0.28 ± 0.02
CC(C)(N)C#CN -> CC(C)([NH3+])C#C[NH-] | 2.14 ± 0.02 | +1.69 ± 0.02
CC(C)(N)C#CN -> C#CN.CC(C)=N | 3.12 ± 0.02 | +0.78 ± 0.02
CC(C)(N)C#CN -> C#CN.C=C(C)N | 3.17 ± 0.02 | +0.95 ± 0.02
CC(C)(N)C#CN -> CC(C)(N)C=C=N | 3.23 ± 0.02 | -0.53 ± 0.02
C[C@H](S)[C@H]1C=CS1 -> CC(S)/C=C/C=S | 1.10 ± 0.02 | -0.15 ± 0.02
C[C@H](S)[C@H]1C=CS1 -> C[C@@H]1S[C@@H]2C[C@H]1S2 | 2.10 ± 0.09 | -0.47 ± 0.02
C[C@H](S)[C@H]1C=CS1 -> C1=CSC1.C=CS | 2.85 ± 0.02 | +1.23 ± 0.02
C[C@H](S)[C@H]1C=CS1 -> C=CC1C=CS1.S | 3.02 ± 0.02 | +1.01 ± 0.02